Addition, calculated reaction energy and barrier (electronic energies, gas phase; relative to separate molecules; closed-shell steps only; machine-learned potential, ±0.7 kcal/mol)

(reaction energy, barrier; kcal/mol)
- CC#CCCBr.CC(=O)O → CC(=C=CCBr)OC(C)O: +10.6, 59.5
- C=C(C)C(C)Br.P → C[C@H](Br)[C@@H](C)CP: -21.8, 50.4
- C=CN(C)C.CC(=O)CCCBr → C=C(CCCBr)OCCN(C)C: +2.5, 54.1
- CC1C=C1Cl.CP/C=C(/C)S → CP[C@@H](C(C)=S)[C@]1(Cl)C[C@H]1C: -52.2, 15.1
- CC(=O)O.CS(=O)(=O)CCBr → C=S(=O)(CCBr)OC(C)(O)O: +47.5, 52.7
- C#[N+][O-].CC#CC(C)Br → CC(Br)C#CC/C=N\O: -31.7, 47.6